Lowest calculated barriers found (electronic energies, gas phase; products apart)

Reactant: C/C=N\[C@@H](C)[C@H](P)CC
Product: CC[C@H]1P[C@H](C)N[C@H]1C
Barrier: 44 ± 2 kcal/mol
Reaction energy: -17 ± 1 kcal/mol

Reactant: C/C=N\[C@@H](C)[C@H](P)CC
Product: CC[C@H]1P[C@@H](C)N[C@H]1C
Barrier: 54 ± 1 kcal/mol
Reaction energy: -17 ± 1 kcal/mol

Reactant: C/C=N\[C@@H](C)[C@H](P)CC
Product: C/C=N\C(C)C=P.CC
Barrier: 87 ± 1 kcal/mol
Reaction energy: 22 ± 1 kcal/mol

---

Reactant: NC1C=CN=C1C(=S)CCS
Product: NC1=CC=NC1C(=S)CCS
Barrier: 26 ± 1 kcal/mol
Reaction energy: -6 ± 1 kcal/mol

Reactant: NC1C=CN=C1C(=S)CCS
Product: NC1(C(=S)CCS)C=CC=N1
Barrier: 38 ± 1 kcal/mol
Reaction energy: 3 ± 1 kcal/mol

Reactant: NC1C=CN=C1C(=S)CCS
Product: N=C/C=C\N=C=C(S)CCS
Barrier: 46 ± 1 kcal/mol
Reaction energy: 27 ± 1 kcal/mol

Reactant: NC1C=CN=C1C(=S)CCS
Product: NC1C=NC(C(=S)CCS)=C1
Barrier: 48 ± 1 kcal/mol
Reaction energy: 3 ± 1 kcal/mol

Reactant: NC1C=CN=C1C(=S)CCS
Product: S=C(CCS)[C@@H]1N=C[C@H]2N[C@H]21
Barrier: 86 ± 2 kcal/mol
Reaction energy: 19 ± 1 kcal/mol

---

Reactant: C[C@@H]1N[C@]1(O)[C@@H]1C=N1
Product: C[C@H](N)C(=O)[C@@H]1C=N1
Barrier: 40 ± 1 kcal/mol
Reaction energy: -21 ± 1 kcal/mol

Reactant: C[C@@H]1N[C@]1(O)[C@@H]1C=N1
Product: C[C@@H]1N[C@]1(O)CC#N
Barrier: 44 ± 2 kcal/mol
Reaction energy: -43 ± 1 kcal/mol

---

Reactant: NN(CO)C1CCON1[SiH3]
Product: C=O.NNC1CCON1[SiH3]
Barrier: 39 ± 1 kcal/mol
Reaction energy: 20 ± 1 kcal/mol

Reactant: NN(CO)C1CCON1[SiH3]
Product: NN(CO)C1CCO[SiH2]N1
Barrier: 48 ± 2 kcal/mol
Reaction energy: -78 ± 1 kcal/mol

Reactant: NN(CO)C1CCON1[SiH3]
Product: C=C(N[SiH3])N(N)CO.C=O
Barrier: 63 ± 1 kcal/mol
Reaction energy: -17 ± 1 kcal/mol

Reactant: NN(CO)C1CCON1[SiH3]
Product: NN(CO)C(CCO)N=[SiH2]
Barrier: 66 ± 1 kcal/mol
Reaction energy: -8 ± 1 kcal/mol